Loss of nitrogen, calculated barrier and reaction energy (gas phase, electronic energies; products apart; from a machine-learned potential)

(barrier, reaction energy; eV)
CCSC1=CC(N=N)OC=C1 → CCSC1C=COC=C1.N#N: 0.69 ± 0.03, -2.33 ± 0.03
N=NC1C=CC1 → C1=CCC1.N#N: 0.73 ± 0.02, -2.26 ± 0.02
NB/N=N\C#CS → N#N.NBC#CS: 1.18 ± 0.02, -2.84 ± 0.02
CCSC1=CC(N=N)OC=C1 → CCS[C-]1C=C[OH+]C=C1.N#N: 1.35 ± 0.03, +0.72 ± 0.03
CCSC1=CC(N=N)OC=C1 → CCSC1=CCOC=C1.N#N: 1.64 ± 0.09, -2.22 ± 0.03